Isomers, calculated energies in kJ/mol (gas phase, no zero-point energy; best shapes found)

| isomer | energy |
|---|---|
| N=CNCC(O)O | 0 |
| N/C=N/CC(O)O | 9 ± 2 |
| N[C@@H]1NC[C@@H](O)O1 | 13 ± 2 |
| NC(O)NCC=O | 35 ± 2 |

---

| isomer | energy |
|---|---|
| C=COB(C)N | 0 |
| CB1ONC1C | 284 ± 2 |
| C=C[B-]1(C)[NH2+]O1 | 296 ± 2 |
| C=C[B-]1(C)N[OH+]1 | 366 ± 2 |

---

| isomer | energy |
|---|---|
| C=C/N=C(\C)C(O)(O)Cl | 0 |
| C=C/N=C(/C)C(O)(O)Cl | 25 ± 3 |
| CC1(C(O)(O)Cl)CC=N1 | 30 ± 3 |

---

| isomer | energy |
|---|---|
| C=CN([SiH3])C=N | 0 |
| [SiH3]C1N=CCN1 | 60 ± 2 |
| C1CN2[SiH2]C2N1 | 101 ± 2 |
| N=CC/N=C/[SiH3] | 111 ± 2 |
| [SiH3]C1N[C]CN1 | 200 ± 2 |
| [SiH2-]C1N=CC[NH2+]1 | 247 ± 2 |
| [SiH2-]C1NCC=[NH+]1 | 262 ± 2 |

---

| isomer | energy |
|---|---|
| NC(=O)CCCBr | 0 |
| N=C(O)CCCBr | 49 ± 2 |
| N/C(O)=C/CCBr | 97 ± 2 |

---

| isomer | energy |
|---|---|
| O=CC1=CCO1 | 0 |
| C=COC=C=O | 13 ± 1 |
| C1=C2OCC2O1 | 242 ± 1 |
| C1=[O+][C-]2COC12 | 312 ± 1 |

---

| isomer | energy |
|---|---|
| C=CCCC=P | 0 |
| C=C1CCC1P | 16 ± 2 |
| C#CCCCP | 50 ± 2 |

---

| isomer | energy |
|---|---|
| C[C@@]1([C@@H](Cl)/C(O)=C\N)NCS1 | 0 |
| C=[NH+][C@](C)([S-])[C@@H](Cl)/C(O)=C\N | 56 ± 3 |
| C/C(=[NH+]\C[S-])C(Cl)/C(O)=C\N | 63 ± 3 |

---

| isomer | energy |
|---|---|
| C=NC1=CCCC1=C | 0 |
| C=C1CCC2CN=C12 | 82 ± 2 |
| CC1=C2N=CC2CC1 | 106 ± 2 |

---

| isomer | energy |
|---|---|
| CC(=O)C(Cl)Br | 0 |
| CC(Cl)(Br)C=O | 10 ± 2 |
| C=C(Cl)C(O)Br | 40 ± 2 |
| C[C@@]1(Cl)O[C@@H]1Br | 88 ± 2 |